Isomers by computed energy, kcal/mol (electronic energies, gas phase; best shapes found; ±0.6 kcal/mol)

| isomer | energy |
|---|---|
| CCO[C@H]1CNN[C@@H]1O | 0 |
| C=C(OCC)C(O)NN | 3 |
| CCO[C@]1(C)NN[C@@H]1O | 6 |

| isomer | energy |
|---|---|
| C=C1CCC(=N)N1C#N | 0 |
| C=C(CC)N(C#N)C#N | 22 |
| C=C1CCN[C]N1C#N | 33 |

| isomer | energy |
|---|---|
| C[C@H]1C[C@H](S)O[C@@H]1[SiH3] | 0 |
| CC(C)C([SiH3])OC=S | 4 |
| [CH]OC([SiH2]S)C(C)C | 40 |

| isomer | energy |
|---|---|
| C[C@H](S)[C@@H]1COCCC1=O | 0 |
| C=C(C(=O)CCO)C(C)S | 9 |
| C[C@H](S)[C@@H]1COCC=C1O | 10 |
| CCOCC(=C=O)C(C)S | 24 |